Isomers, calculated energies in kcal/mol (gas phase, no zero-point energy; best shapes found; ±0.6 kcal/mol)

C=C(OC)C(N=C=O)SC=O < C=C(/C=N\C(=O)OC)OC=S < CO[C@@]1(OC=S)C[C@H]1N=C=O < CO/C(=C\C=N/C=O)OC=S
0, 8, 18, 23

---

CN1[C@H](N)OC[C@@H]1Br < CN1C[C@@H](Br)O[C@H]1N < CNCC(Br)OC=N
0, 2, 14

---

C=C/C(C=O)=C(\C)S ≈ C=C/C(=C/O)C(C)=S < C=C(S)/C(C=O)=C\C < C=C/C(=C\O)C(=C)S
0, 0, 3, 10

---

CN1COC(=O)C1(F)C#N < CN(C=O)C(F)(C#N)C=O < C=NCO/C(O)=C(\F)C#N < C/N=C/OC(=O)C(F)=C=N < C=NCOC(=O)C(F)=C=N
0, 7, 34, 35, 37

---

CC(=C=[NH+]C#N)N[NH-] < CC1=NNNC2=C1N2 < CC1=C2NC2=NNN1
0, 30, 33

---

C=C(CO)C(=O)C(C)(C)C < CC(C)(C)C(=O)C1(C)CO1 < C=C1COC1(O)C(C)(C)C < CC(C)(C)C1(O)C/C1=C\O
0, 8, 13, 27